Computed reactions and barriers (gas phase, electronic energies; reactants and products apart; closed-shell steps only; from a machine-learned potential)

CC(C1=NOO1)=[C:3]=[S:4].N=[C:1]=[C:2]=C=NO>>C/C(C1=NOO1)=[C:3]1\[C:2](=C=NO)[C:1](=N)[S:4]1
formed C1–S4, C2–C3
barrier 14.5 ± 1.0 kcal/mol, reaction energy -50.6 ± 1.0 kcal/mol

CCN(N)C[O:1][CH2:2][SiH2:3]C>>CCN(N)C[O:1][SiH:3](C)[CH3:2]
broken O1–C2, Si3–H4; formed O1–Si3, C2–H4
barrier 65.8 ± 0.6 kcal/mol, reaction energy -49.9 ± 0.6 kcal/mol

CC[N:1]([NH2:2])[CH2:3]OC[SiH2]C>>CC/[N:1]=[CH:3]/OC[SiH2]C.[NH3:2]
broken N1–N2, C3–H4; formed N2–H4
barrier 67.0 ± 2.1 kcal/mol, reaction energy -22.0 ± 0.6 kcal/mol

C[SiH2]COC[N:3](N)[CH2:2][CH3:1]>>C[SiH2]COC[NH:3]N.[CH2:1]=[CH2:2]
broken C1–H4, C2–N3; formed N3–H4
barrier 71.3 ± 0.7 kcal/mol, reaction energy +21.5 ± 0.6 kcal/mol

C[CH:1](N=[O:2])NC[CH:3]=[S:4]>>C[C:1]1=N[O:2][CH:3]([SH:4])CN1
broken C1–H5; formed O2–C3, S4–H5
barrier 23.3 ± 0.6 kcal/mol, reaction energy -32.8 ± 0.6 kcal/mol

C[CH:1](N=[O:2])NC[CH:3]=[S:4]>>C[C:1]1=N[O:2][S:4][CH2:3]CN1
broken C1–H5; formed O2–S4, C3–H5
barrier 39.1 ± 0.6 kcal/mol, reaction energy -20.4 ± 0.6 kcal/mol

C[CH:1]([N:2]=O)[NH:3]CC=S>>C/[CH:1]=[N:3]\CC=S.O=[NH:2]
broken C1–N2, N3–H4; formed N2–H4
barrier 50.1 ± 2.1 kcal/mol, reaction energy +25.9 ± 2.1 kcal/mol

O=[N:3][CH:2](NCC=S)[CH3:1]>>O=[NH:3].S=CCN[CH:2]=[CH2:1]
broken C1–H4, C2–N3; formed N3–H4
barrier 51.0 ± 0.6 kcal/mol, reaction energy +27.5 ± 0.6 kcal/mol

CC(N=O)N[CH2:1]C=[S:2]>>CC(N=O)N/[CH:1]=C/[SH:2]
broken C1–H3; formed S2–H3
barrier 58.4 ± 0.6 kcal/mol, reaction energy -4.5 ± 0.6 kcal/mol

C[CH:1](N=[O:2])NCC=S>>C/[C:1](=N\[OH:2])NCC=S
broken C1–H3; formed O2–H3
barrier 62.9 ± 0.6 kcal/mol, reaction energy -24.8 ± 0.6 kcal/mol

CC1CC[CH:4]=C1[S:3][CH2:2][CH3:1]>>CC1CC[CH2:4]C1=[S:3].[CH2:1]=[CH2:2]
broken C1–H5, C2–S3; formed C4–H5
barrier 46.7 ± 0.6 kcal/mol, reaction energy +22.3 ± 0.6 kcal/mol

CC1CC[CH:2]=C1S[CH2:1]C>>CC1CC[CH2:2][C-]1/[S+]=[CH:1]\C
broken C1–H3; formed C2–H3
barrier 59.1 ± 0.7 kcal/mol, reaction energy +35.4 ± 0.6 kcal/mol

CCSC1=C[CH2:1]C[CH:2]1[CH3:3]>>CCSC1=[CH:2]C[CH:1]=C1.[CH4:3]
broken C1–H4, C2–C3; formed C3–H4
barrier 79.8 ± 0.6 kcal/mol, reaction energy +16.5 ± 0.6 kcal/mol

C=N[C:1]1=C(OC)[CH:2]1F>>C=N[C:1]/C(OC)=[CH:2]/F
broken C1–C2
barrier 22.5 ± 0.6 kcal/mol, reaction energy +0.1 ± 0.6 kcal/mol

COC1=C(N=[CH2:1])[CH:2]1[F:3]>>COC1=[CH:2]C/1=N\[CH2:1][F:3]
broken C2–F3; formed C1–F3
barrier 44.2 ± 0.6 kcal/mol, reaction energy -4.2 ± 0.6 kcal/mol

FC1C(N=[CH2:1])=C1O[CH3:2]>>FC1/C(=N/[CH3:1])[C-]1[O+]=[CH2:2]
broken C2–H3; formed C1–H3
barrier 60.9 ± 0.6 kcal/mol, reaction energy +47.5 ± 2.1 kcal/mol

FC1C(N=[CH2:1])=C1[O:2][CH3:3]>>FC1C(=[O:2])/C1=N\[CH2:1][CH3:3]
broken O2–C3; formed C1–C3
barrier 64.4 ± 2.1 kcal/mol, reaction energy -7.6 ± 0.6 kcal/mol

COC1=C(N=[CH2:1])[CH:2]1F>>COC1=[C:2](F)C/1=N\[CH3:1]
broken C2–H3; formed C1–H3
barrier 66.5 ± 0.6 kcal/mol, reaction energy +7.2 ± 0.6 kcal/mol

C=NC1=C([O:1][CH3:2])[CH:3]1[F:4]>>C=NC1=[CH:3]C1=[O:1].[CH3:2][F:4]
broken O1–C2, C3–F4; formed C2–F4
barrier 73.5 ± 0.6 kcal/mol, reaction energy +3.0 ± 0.6 kcal/mol

C/C(=C1\OC[CH2:3]1)[CH2:1][F:2]>>CC(C1=[CH:3]CO1)=[CH2:1].[FH:2]
broken C1–F2, C3–H4; formed F2–H4
barrier 50.5 ± 0.6 kcal/mol, reaction energy +15.3 ± 0.6 kcal/mol

C/C(CF)=[C:1]1/[CH2:2][CH2:3][O:4]1>>CC(CF)=[C:1]=[CH2:2].[CH2:3]=[O:4]
broken C1–O4, C2–C3
barrier 79.3 ± 0.6 kcal/mol, reaction energy +27.6 ± 0.6 kcal/mol

C/[C:1](CF)=[C:2]1\OC[CH2:3]1>>C[C@:1]1(CF)[C@@H:2]2OC[C@H:3]12
broken C3–H4; formed C1–C3, C2–H4
barrier 83.5 ± 0.6 kcal/mol, reaction energy +18.6 ± 0.6 kcal/mol

C/C(CF)=[C:1]1/[CH2:2]C[O:3]1>>CC(CF)=[C:1]=[CH:2]C[OH:3]
broken C1–O3, C2–H4; formed O3–H4
barrier 93.0 ± 0.6 kcal/mol, reaction energy +8.1 ± 0.6 kcal/mol

C/[CH:1]=C(\F)[CH2:2][N:3]=C=[S:4]>>C[CH:1](C(F)=[CH2:2])[S:4]C#[N:3]
broken C2–N3; formed C1–S4
barrier 28.9 ± 0.6 kcal/mol, reaction energy +3.2 ± 0.6 kcal/mol

C/C=[C:1](\[F:2])[CH2:3]N=C=S>>CC=[C:1]=[CH:3]N=C=S.[FH:2]
broken C1–F2, C3–H4; formed F2–H4
barrier 74.7 ± 0.6 kcal/mol, reaction energy +25.4 ± 0.6 kcal/mol

C/[CH:1]=C(\F)C[N:2]=[C:3]=S>>C[C:1]1=C(F)C[NH:2][C:3]1=S
broken C1–H4; formed C1–C3, N2–H4
barrier 76.8 ± 0.6 kcal/mol, reaction energy -16.0 ± 0.6 kcal/mol

C/[CH:1]=C(\F)[CH2:2][N:3]=[C:4]=S>>C[CH:1]1C(F)=[CH:2][NH:3][C:4]1=S
broken C2–H5; formed C1–C4, N3–H5
barrier 84.6 ± 0.6 kcal/mol, reaction energy -7.6 ± 0.6 kcal/mol

C[C:1]1([OH:2])CCN(N)C[O:3]1>>C[C:1](CCN(N)C[OH:3])=[O:2]
broken C1–O3, O2–H4; formed O3–H4
barrier 50.4 ± 0.6 kcal/mol, reaction energy +8.0 ± 0.6 kcal/mol

C[C:1]1([OH:2])OCN(N)C[CH2:3]1>>C[C:1]1=[CH:3]CN(N)CO1.[OH2:2]
broken C1–O2, C3–H4; formed O2–H4
barrier 67.1 ± 0.6 kcal/mol, reaction energy +18.1 ± 0.6 kcal/mol

C[C:1]1(O)[CH2:2]CN(N)C[O:3]1>>C/[C:1](O)=[CH:2]/CN(N)C[OH:3]
broken C1–O3, C2–H4; formed O3–H4
barrier 80.4 ± 0.6 kcal/mol, reaction energy +13.1 ± 0.6 kcal/mol

C[C:1]1([OH:2])OCN(N)C[CH2:3]1>>C[C:1](OCN(N)C[CH3:3])=[O:2]
broken C1–C3, O2–H4; formed C3–H4
barrier 82.4 ± 0.7 kcal/mol, reaction energy -1.8 ± 0.6 kcal/mol

NN1CC[C:2]([CH3:1])([OH:3])OC1>>NN1CC[C:2](=[O:3])OC1.[CH4:1]
broken C1–C2, O3–H4; formed C1–H4
barrier 88.7 ± 0.7 kcal/mol, reaction energy +5.4 ± 0.6 kcal/mol